Loss of hydrogen sulfide, calculated reaction energy (gas phase, no zero-point energy; products apart; closed-shell steps only; ±0.6 kcal/mol)

(reaction energy; kcal/mol)
- C/C(S)=C(/CCl)NCS → C=N/C(CCl)=C(\C)S.S: +19.2
- C/C=C(/OC)C(C)(C)S → C=CC(OC)=C(C)C.S: +16.6
- CC/C(=C\CS)CF → C=C/C(=C\C)CF.S: +17.9
- CC(C)/C=N/C(C)S → C/C=N/C=C(C)C.S: +15.0
- C[C@](F)(SN)[C@](C)(S)Cl → C=C(Cl)C(C)(F)SN.S: +20.2
- C[SiH](C)C(C)(S)C(=N)O → C=C(C(=N)O)[SiH](C)C.S: +20.2